Calculated reactions, lowest barriers found (electronic energies, gas phase; relative to separate molecules; products apart, ions in contact; closed-shell steps only)

Reactant: CCO/C=C/C(C)(C)Cl
Product: C=C.CC(C)(Cl)CC=O
Barrier: 51.1 ± 0.6 kcal/mol
Reaction energy: 10.9 ± 0.6 kcal/mol

Reactant: C=NC(=C=C=CC)CN
Product: CC1C#CC(CN)=NC1
Barrier: 32.5 ± 0.7 kcal/mol
Reaction energy: 9.0 ± 0.6 kcal/mol

Reactant: C=NC(=C=C=CC)CN
Product: C=CC#C/C(CN)=N\C
Barrier: 42.1 ± 0.6 kcal/mol
Reaction energy: -10.1 ± 0.6 kcal/mol

Reactant: C=NC(=C=C=CC)CN
Product: C=N/C(C#CCC)=C\N
Barrier: 55.7 ± 0.7 kcal/mol
Reaction energy: -19.1 ± 0.6 kcal/mol

Reactant: C=C(C#N)OC.NC1OCC1=S
Product: COC1=C=N[C@]2(CO[C@@H]2N)SC1
Barrier: 30.9 ± 0.8 kcal/mol
Reaction energy: 14.7 ± 0.9 kcal/mol

Reactant: C=C(C#N)OC.NC1OCC1=S
Product: C=C(/C=N/SC1=COC1N)OC
Barrier: 40.5 ± 0.9 kcal/mol
Reaction energy: 1.2 ± 0.8 kcal/mol

Reactant: CCCC1=CCC(C)CC1=S
Product: CCC[C@]12CC[C@H](CC1=S)C2
Barrier: 65.8 ± 2.1 kcal/mol
Reaction energy: -2.4 ± 0.8 kcal/mol

Reactant: C=C(PCS)C(C)Cl
Product: C=S.CC(=P)C(C)Cl
Barrier: 34.4 ± 0.6 kcal/mol
Reaction energy: 26.4 ± 0.6 kcal/mol

Reactant: C=C(PCS)C(C)Cl
Product: C=CC(=C)PCS.Cl
Barrier: 50.8 ± 0.6 kcal/mol
Reaction energy: 17.1 ± 0.6 kcal/mol

Reactant: C=C(PCS)C(C)Cl
Product: C/C(=P\CS)C(C)Cl
Barrier: 56.2 ± 0.6 kcal/mol
Reaction energy: -2.4 ± 0.6 kcal/mol

Reactant: C=C(PCS)C(C)Cl
Product: C[C@H](Cl)[C@@H]1CSCP1
Barrier: 57.4 ± 0.6 kcal/mol
Reaction energy: -20.6 ± 0.6 kcal/mol

Reactant: O=C1NC(=O)C(Cl)C1=[N+]([O-])[O-]
Product: O=C1NC(=O)C(N([O-])O)=C1Cl
Barrier: 36.8 ± 0.8 kcal/mol
Reaction energy: 24.2 ± 0.8 kcal/mol

Reactant: O=C1NC(=O)C(Cl)C1=[N+]([O-])[O-]
Product: O=C1NC(=O)C2O[N+](=O)[C-]12.[Cl-]
Barrier: 48.2 ± 0.8 kcal/mol
Reaction energy: 38.5 ± 0.8 kcal/mol

Reactant: O=C1NC(=O)C(Cl)C1=[N+]([O-])[O-]
Product: O=NOC1=CC(=O)NC1=O.[Cl-]
Barrier: 82.7 ± 0.8 kcal/mol
Reaction energy: 8.5 ± 0.9 kcal/mol

Reactant: CC(=S)[C@H]1[C@H](C)CCP1C
Product: C=PCCC(C)CC(C)=S
Barrier: 65.7 ± 2.1 kcal/mol
Reaction energy: 28.6 ± 0.7 kcal/mol

Reactant: C=C(C)CN(C#CC)CC
Product: CCN1[C][C@]2(C)C[C@]2(C)C1
Barrier: 30.0 ± 0.7 kcal/mol
Reaction energy: -4.5 ± 0.7 kcal/mol